Isomers, calculated energies in kcal/mol (gas phase, electronic energies; best shapes found; ±0.6 kcal/mol)

isomer,energy
CN1SC(=O)CC1O,0.0
CN(S)C(=O)/C=C/O,9.0
CN(S)C(O)C=C=O,28.9
C[N+]#[SH]=C([O-])CC=O,57.5

isomer,energy
CC1(OCO)CCNNC1,0.0
C=NNCC(C)(C)OCO,8.2
C=CC(C)(CNN)OCO,16.4